Computed barriers for different R in [R]c1ccco1 (electronic energies, gas phase; closed-shell steps only; lowest routes found; from a machine-learned potential)

R = mercapto: Sc1ccco1 → C=C=CC(=O)S

| R | barrier (kcal/mol) | reaction energy (kcal/mol) |
|---|---|---|
| oxiranyl | 89.7 ± 0.3 | 27.2 ± 0.4 |
| methylsulfonyl | 89.0 ± 0.6 | 27.1 ± 0.6 |
| cyano | 94.5 ± 0.5 | 30.6 ± 0.5 |
| bromo | 79.7 ± 0.4 | 15.6 ± 0.4 |
| cyclopropyl | 90.2 ± 0.3 | 23.1 ± 0.4 |
| mercapto | 83.4 ± 0.4 | 18.4 ± 0.4 |
| hydroxy | 77.6 ± 0.2 | 7.5 ± 0.2 |
| formyl | 94.8 ± 0.3 | 32.9 ± 0.3 |
| methoxy | 72.7 ± 0.3 | 7.8 ± 0.3 |
| fluoromethyl | 90.3 ± 0.5 | 28.2 ± 0.5 |
| carboxy | 95.4 ± 0.3 | 33.5 ± 0.3 |
| allyl | 92.1 ± 0.3 | 25.8 ± 0.3 |
| fluoro | 73.1 ± 0.4 | 8.4 ± 0.4 |
| methylsulfinyl | 85.0 ± 0.6 | 23.7 ± 0.6 |
| dihydroxyboryl | 105.5 ± 0.6 | 35.1 ± 0.6 |